Calculated reactions, lowest barriers found (electronic energies, gas phase; reactants and products apart)

From N#CC(=C=CO)N=O

| product | reaction energy (kcal/mol) | barrier (kcal/mol) |
|---|---|---|
| N#C/C(C#CO)=N/O | -29.6 ± 0.6 | 2.8 ± 0.6 |


From F[C@]12S[C@@]1(Cl)N[C@H]2Cl

| product | reaction energy (kcal/mol) | barrier (kcal/mol) |
|---|---|---|
| F[C@]1(Cl)N[C@@H](Cl)C1=S | -12.9 ± 0.6 | 27.3 ± 0.6 |
| F/C([S-])=C(Cl)/[NH+]=C/Cl | -6.2 ± 0.6 | 31.1 ± 0.6 |
| N=C(Cl)[C@]1(F)S[C@@H]1Cl | -16.9 ± 0.6 | 38.7 ± 0.6 |
| Cl.Fc1cnc(Cl)s1 | -27.7 ± 0.6 | 42.9 ± 2.1 |
| Cl.F[C@@]12C=N[C@]1(Cl)S2 | 30.0 ± 0.6 | 49.0 ± 0.6 |
| F[C@@]1(Cl)C(=S)N[C@H]1Cl | -22.7 ± 0.6 | 50.0 ± 2.1 |
| F[C@]1(S)C(Cl)=N[C@H]1Cl | -10.1 ± 0.6 | 51.0 ± 0.6 |
| N=C(Cl)S/C(F)=C/Cl | -17.5 ± 0.6 | 51.2 ± 2.1 |
| F[C@]1(C(=S)Cl)N[C@H]1Cl | -5.3 ± 0.6 | 52.9 ± 0.6 |


From C[C@]12NC[C@H]1S2

| product | reaction energy (kcal/mol) | barrier (kcal/mol) |
|---|---|---|
| C=C1NCC1S | 0.9 ± 0.4 | 33.7 ± 0.5 |
| CC1NCC1=S | -0.5 ± 0.4 | 37.5 ± 0.4 |
| CC(=N)C1CS1 | -16.8 ± 0.4 | 37.8 ± 0.4 |
| CC1=C(S)CN1 | 1.6 ± 0.4 | 41.6 ± 0.4 |
| CC1=NCC1S | -5.5 ± 0.4 | 51.1 ± 0.4 |


From C#CC#CN.C=CC(C)(N)N

| product | reaction energy (kcal/mol) | barrier (kcal/mol) |
|---|---|---|
| C#CC(=C=N)C(C)C(C)(N)N | -35.5 ± 0.8 | 27.1 ± 0.8 |
| C#CC#CNC(C)C(C)(N)N | -23.7 ± 0.8 | 48.8 ± 0.8 |